Calculated barriers (gas phase, electronic energies; relative to separate molecules; from a machine-learned potential)

# C=CC(=O)S.N=NC(O)NN
- CC(N/N=C(\O)NN)C(=O)S: barrier 27.7 ± 0.8 kcal/mol  (addition)
- NN/C(O)=N/NCCC(=O)S: barrier 30.0 ± 0.8 kcal/mol  (addition)
- N=NC(O)NNCCC(=O)S: barrier 38.4 ± 0.8 kcal/mol  (addition)


# C=C(O)C(C)(N)C#CO
- C=C=O.CC(N)=C=CO: barrier 49.5 ± 0.6 kcal/mol  (loss of ketene)
- CC(=O)C(C)(N)C#CO: barrier 61.8 ± 0.7 kcal/mol  ([1,3] hydrogen shift)
- C=C(O)C(C)(N)C=C=O: barrier 65.7 ± 0.6 kcal/mol
- C=C1O/C(=C/O)C1(C)N: barrier 74.6 ± 0.7 kcal/mol
- C#CO.C=C(O)C(C)=N: barrier 79.5 ± 0.6 kcal/mol


# Cl[C@@]12O[C@]1(Cl)S2
- O=C(Cl)C(=S)Cl: barrier 1.5 ± 0.4 kcal/mol


# C=C1O[C@@H](C)OC[C@H]1CN
- C=COCC(CN)C(C)=O: barrier 54.7 ± 0.7 kcal/mol
- C[C@H]1OC[C@H]2CN[C@@]2(C)O1: barrier 71.1 ± 0.7 kcal/mol
- C=COC(=C)C(CN)CO: barrier 73.8 ± 0.7 kcal/mol
- C=C(CN)C(=C)OC(C)O: barrier 78.3 ± 0.7 kcal/mol
- C=CC(CN)COC(C)=O: barrier 89.5 ± 0.7 kcal/mol
- C=C(OC(C)=O)C(C)CN: barrier 96.2 ± 2.1 kcal/mol


# CC1CCC(CO)=C1C=O
- C[C@@H]1CCC2=C1[C@@H](O)OC2: barrier 43.8 ± 0.5 kcal/mol
- C[C@@H]1CC[C@@]2(CO2)[C@H]1C=O: barrier 67.6 ± 0.4 kcal/mol
- C.O=CC1=CCC=C1CO: barrier 80.5 ± 0.5 kcal/mol  (loss of methane)
- C=C1CCC(C)C1=C=O.O: barrier 87.0 ± 2.0 kcal/mol  (loss of water)


# C=N/C(=N/N)C(F)=C=CCC
- C=N/C(N=N)=C(F)/C=C/CC: barrier 21.2 ± 0.8 kcal/mol  ([1,5] hydrogen shift)
- CCC(C#CF)CN=C=NN: barrier 48.8 ± 0.8 kcal/mol  ([3,3] sigmatropic shift)